Calculated start, saddle point and product (electronic energies, gas phase; ±0.03 eV)

C=C(CC(N)NC)C(=O)O → C=C1CC(NC)NC1(O)O

Reactant (Å):
C 1.57 1.54 1.74
C 0.47 0.92 1.30
C 0.51 -0.41 0.61
C 0.54 -0.28 -0.91
N -0.55 0.59 -1.34
N 0.64 -1.60 -1.52
C -0.54 -2.44 -1.40
C -0.87 1.52 1.50
O -1.91 0.93 1.33
O -0.83 2.80 1.92
H 2.54 1.08 1.63
H 1.52 2.50 2.22
H -0.38 -0.98 0.90
H 1.39 -0.97 0.91
H 1.46 0.24 -1.18
H -0.61 0.64 -2.34
H -1.45 0.27 -0.98
H 0.88 -1.49 -2.49
H -0.39 -3.34 -2.00
H -0.68 -2.76 -0.37
H -1.47 -1.97 -1.74
H -1.75 3.07 2.02

Transition state (Å), 1.89 eV above it:
C 1.40 1.32 2.21
C 0.66 0.71 1.30
C 0.92 -0.61 0.63
C 0.63 -0.31 -0.85
N -0.49 0.69 -0.80
N 0.37 -1.48 -1.65
C -0.86 -2.20 -1.38
C -0.58 1.28 0.66
O -1.75 0.68 0.97
O -0.62 2.66 0.66
H 2.28 0.86 2.63
H 1.13 2.30 2.57
H 0.21 -1.35 1.00
H 1.93 -0.98 0.76
H 1.50 0.19 -1.28
H -0.46 1.39 -1.53
H -1.54 0.33 -0.31
H 0.44 -1.25 -2.63
H -0.91 -3.05 -2.05
H -0.86 -2.58 -0.36
H -1.77 -1.60 -1.51
H -1.55 2.86 0.80

Product (Å), at +0.45 eV:
C 1.18 1.30 2.26
C 0.59 0.66 1.26
C 0.99 -0.61 0.59
C 0.75 -0.30 -0.90
N -0.34 0.70 -0.89
N 0.49 -1.48 -1.69
C -0.77 -2.15 -1.43
C -0.58 1.18 0.46
O -1.76 0.60 0.98
O -0.72 2.57 0.42
H 2.05 0.89 2.76
H 0.81 2.27 2.59
H 0.33 -1.43 0.90
H 2.02 -0.91 0.78
H 1.65 0.15 -1.31
H -0.16 1.49 -1.49
H -2.33 0.45 0.22
H 0.55 -1.24 -2.67
H -0.89 -2.96 -2.16
H -0.76 -2.61 -0.44
H -1.64 -1.49 -1.50
H -1.38 2.79 1.08

Bond lengths, start to saddle to product (Å; atoms in order): N5-H17 1.01, 1.22, 2.29; N5-C8 3.00, 1.58, 1.45; O9-H17 2.44, 1.34, 0.96


C=COC(C)(P)/C=C/C → C/C(P)=C/C(C)CC=O ([3,3] sigmatropic shift)

Reactant (Å):
C -2.81 1.88 0.93
C -1.71 1.22 0.59
O -1.67 -0.14 0.57
C -0.35 -0.73 0.52
C -0.63 -2.23 0.42
P 0.46 -0.42 2.18
C 0.35 -0.27 -0.73
C 1.59 0.21 -0.85
C 2.20 0.61 -2.16
H -3.71 1.36 1.22
H -2.81 2.96 0.91
H -0.80 1.73 0.29
H -1.18 -2.43 -0.50
H -1.24 -2.55 1.26
H 0.30 -2.79 0.40
H 1.70 -1.02 1.87
H 0.94 0.89 1.93
H -0.27 -0.37 -1.62
H 2.21 0.31 0.03
H 2.53 1.64 -2.13
H 3.08 -0.00 -2.37
H 1.49 0.49 -2.97

Transition state (Å), 1.15 eV above it:
C -1.15 1.82 -0.06
C -1.16 1.17 1.15
O -1.48 -0.06 1.29
C -0.00 -1.21 0.63
C -0.74 -2.51 0.66
P 1.01 -0.95 2.14
C 0.21 -0.60 -0.62
C 0.74 0.65 -0.80
C 0.89 1.27 -2.16
H -1.68 1.39 -0.90
H -0.87 2.86 -0.12
H -0.72 1.69 2.01
H -1.42 -2.60 -0.19
H -1.32 -2.59 1.58
H -0.03 -3.35 0.63
H 2.24 -1.38 1.59
H 1.32 0.42 1.95
H -0.34 -1.02 -1.46
H 1.36 1.07 -0.02
H 0.78 2.35 -2.12
H 1.88 1.05 -2.56
H 0.15 0.87 -2.85

Product (Å), at -0.85 eV:
C -1.36 1.66 -0.11
C -1.92 1.19 1.21
O -3.06 0.84 1.38
C 0.52 -1.33 0.34
C 0.29 -2.81 0.25
P 1.61 -0.76 1.71
C -0.11 -0.46 -0.45
C 0.01 1.04 -0.41
C 0.57 1.59 -1.72
H -2.09 1.43 -0.90
H -1.26 2.75 -0.06
H -1.19 1.18 2.04
H -0.47 -3.03 -0.50
H -0.06 -3.21 1.21
H 1.21 -3.33 -0.00
H 2.38 -1.94 1.79
H 2.58 -0.07 0.95
H -0.79 -0.85 -1.20
H 0.68 1.32 0.40
H 0.65 2.67 -1.68
H 1.56 1.17 -1.92
H -0.08 1.32 -2.55

Changing bonds at start, saddle and product (Å; atoms numbered as listed): O3-C4 1.44, 1.98, 4.31; C1-C8 5.03, 2.34, 1.53


COCC(C=O)OC → C=O.COC/C=C\O (loss of formaldehyde)

Reactant (Å):
C 0.61 2.77 0.46
O -0.05 1.82 -0.35
C 0.44 0.52 -0.15
C -0.54 -0.41 -0.82
C -1.81 -0.61 0.00
O -1.97 -0.18 1.12
O -0.02 -1.68 -1.16
C 0.50 -2.39 -0.05
H 1.68 2.80 0.24
H 0.17 3.74 0.24
H 0.46 2.54 1.52
H 0.52 0.31 0.92
H 1.43 0.40 -0.61
H -0.84 0.04 -1.77
H -2.57 -1.24 -0.49
H -0.23 -2.50 0.75
H 0.77 -3.38 -0.42
H 1.40 -1.91 0.35

Transition state (Å), 2.50 eV above it:
C 0.77 2.89 0.26
O -0.15 1.98 -0.31
C 0.32 0.65 -0.21
C -0.69 -0.22 -0.89
C -1.74 -0.83 -0.21
O -1.55 -1.19 1.02
O 0.31 -1.83 -0.91
C 0.47 -2.40 0.24
H 1.74 2.84 -0.24
H 0.35 3.89 0.13
H 0.91 2.69 1.32
H 0.43 0.37 0.84
H 1.29 0.55 -0.71
H -0.81 -0.05 -1.95
H -2.57 -1.27 -0.76
H -0.60 -1.89 0.98
H 0.17 -3.45 0.30
H 1.30 -2.07 0.87

Product (Å), at +0.47 eV:
C 0.91 2.86 -0.48
O -0.25 2.07 -0.58
C 0.07 0.69 -0.63
C -1.18 -0.09 -0.82
C -1.79 -0.83 0.12
O -1.37 -1.03 1.40
O 1.63 -1.89 0.88
C 0.87 -2.83 0.90
H 1.57 2.71 -1.35
H 0.60 3.90 -0.45
H 1.48 2.63 0.43
H 0.61 0.40 0.28
H 0.76 0.51 -1.46
H -1.67 -0.02 -1.78
H -2.70 -1.36 -0.08
H -0.58 -0.51 1.56
H 0.40 -3.21 -0.02
H 0.62 -3.35 1.84

Bond lengths, start to saddle to product (Å; atoms in order): C4-O7 1.42, 1.89, 3.75; C8-H16 1.09, 1.40, 2.82; O6-H16 2.92, 1.18, 0.96